Calculated relative energies of isomers, kJ/mol (gas phase, no zero-point energy; best shapes found; machine-learned potential)

isomer,energy
C=CC(=S)N(C)C,0
C=C/C(=N\C)SC,20 ± 2
CN(C)C1=CCS1,54 ± 2
C[N+]1(C)CC=C1[S-],111 ± 2
C=C=C(S)N(C)C,127 ± 2
C=[N+](C)/C([S-])=C\C,128 ± 2
CN(C)[C@@]12C[C@@H]1S2,178 ± 2
CN(C)C1(S)C=C1,210 ± 2

---

isomer,energy
C=C(C)Cl,0
C/C=C/Cl,9 ± 1
C=CCCl,16 ± 1
ClC1CC1,46 ± 1

---

isomer,energy
CS(=O)(=O)C(N)C[SiH3],0
C[SH]1(=O)O[SiH2]CC1N,120 ± 2
C=S(=O)(O)C(N)C[SiH3],191 ± 2
CS(=O)(O)=C(N)C[SiH3],226 ± 2

---

isomer,energy
CCC=N,0
C/C=C/N,9 ± 1
C=CCN,35 ± 1
NC1CC1,54 ± 1
CC1CN1,69 ± 1
[NH3+]C1[CH-]C1,357 ± 1